Isomers, calculated energies in kJ/mol (gas phase, electronic energies; best shapes found)

OB1OCCCC1c1ccccc1 < C=CCC(B(O)O)c1ccccc1 < C=CC[C@@H]1B(O)O[C@H]2CC=CC=C21
0, 35 ± 4, 150 ± 4

CC(=O)OC(C(N)=O)c1ccccc1 < CC(=O)O[C@@H]1C(=O)N[C@@H]2C=CC=C[C@@H]12 < CC(=O)O[C@@H]1C(=N)O[C@@H]2C=CC=C[C@@H]12
0, 117 ± 4, 185 ± 4

CC1=CC(C)(C)NS1 < CC(C)=[NH+]/C=C(/C)[S-] < C=C(C)N/C=C(\C)S < CC(=S)C1NC1(C)C < CC(C)=[NH+]/C=C(\C)[S-] < CC1=C(C(C)(C)N)S1
0, 31 ± 2, 42 ± 2, 55 ± 2, 74 ± 2, 128 ± 3

N#C/C=C\CCl < C=CC(Cl)C#N < N#C[C@@H]1C[C@@H]1Cl < N=C=C/C=C/Cl < C=CC1N=C1Cl < Cl/C=C/C1C=N1 < C=CC=C=NCl < ClC1C=C=NC1
0, 28 ± 2, 41 ± 2, 98 ± 2, 174 ± 2, 184 ± 2, 205 ± 2, 301 ± 9

CC(C#N)C=O < N=C1C=COC1 < CO/C=C\C#N < CN=C=CC=O < COC=C=C=N
0, 42 ± 2, 62 ± 2, 98 ± 2, 207 ± 2

N#CC(=O)CC=N < C=COC(=N)C#N < N#CC(=O)C1CN1 < N#CC1=NCC1O < N#C[C]NCC=O < N#C[C@@]12NC[C@@H]1O2 < N#C[C-]1NCC=[O+]1
0, 34 ± 2, 57 ± 2, 78 ± 2, 140 ± 2, 149 ± 2, 203 ± 9

C#CN=C=C1CC1 < C=C1N=C1C1=CC1 < C1=CCCC#CN=1 < C=C=NC1=C2CC21
0, 50 ± 2, 55 ± 2, 78 ± 2

N#C/C=C\F < [C-]#[N+]/C=C\F < N=C=C=CF
0, 101 ± 1, 156 ± 1

CCC1NC(=N)C/C1=N/O < CCC(NC#N)/C(C)=N\O < C=C(NO)C(CC)NC#N < C=C(NO)C(CC)N=C=N < CCC1N[C]NC/C1=N/O < CC[C@@H]1N(C#N)[C@@]1(C)NO
0, 49 ± 3, 109 ± 3, 128 ± 3, 134 ± 3, 147 ± 3

COC(=O)C(c1ccccc1)S(C)=O < CO/C(O)=C(\c1ccccc1)S(C)=O < CO/C([O-])=C(/c1ccccc1)[S+](C)O
0, 59 ± 4, 76 ± 4